Calculated reaction path (gas phase, electronic energies; ±0.6 kcal/mol)

F/C(Cl)=C1/CC2(CN2)CO1 → C=C1OCC(=N)CC1(F)Cl

17
reactant, positions in Å
F 0.31 3.10 -2.01
C 0.81 1.90 -1.74
Cl 2.33 1.61 -2.46
C 0.18 1.01 -0.97
C 0.65 -0.36 -0.60
C -0.31 -0.70 0.52
C 0.15 -1.01 1.89
N -0.50 -2.04 1.05
C -1.53 0.13 0.23
O -1.02 1.32 -0.40
H 1.70 -0.38 -0.30
H 0.52 -1.05 -1.44
H 1.22 -1.08 2.06
H -0.44 -0.69 2.74
H 0.21 -2.66 0.67
H -2.08 0.43 1.12
H -2.20 -0.39 -0.46

17
transition state, 64.5 kcal/mol above the reactant
F 0.54 2.68 -0.08
C 0.91 1.48 -0.50
Cl 2.61 1.43 -0.85
C 0.00 0.69 -1.23
C 0.26 -0.76 -1.16
C -0.33 -0.79 0.33
C 0.58 0.10 1.10
N -0.38 -1.89 1.17
C -1.66 -0.09 0.07
O -1.30 0.94 -0.90
H 1.30 -1.05 -1.22
H -0.37 -1.35 -1.83
H 1.60 -0.23 1.22
H 0.16 0.65 1.94
H 0.56 -2.27 1.25
H -2.07 0.38 0.96
H -2.38 -0.78 -0.37

17
product, -19.1 kcal/mol relative to the reactant
F 0.64 2.21 -0.19
C 0.93 0.87 -0.21
Cl 2.64 0.72 -0.63
C 0.02 0.24 -1.25
C 0.38 -0.26 -2.42
C -0.49 -0.68 1.17
C 0.67 0.29 1.19
N -0.55 -1.78 1.80
C -1.67 -0.26 0.35
O -1.30 0.34 -0.90
H 1.41 -0.25 -2.74
H -0.38 -0.67 -3.08
H 1.56 -0.20 1.57
H 0.43 1.13 1.84
H 0.30 -1.93 2.34
H -2.25 0.49 0.90
H -2.30 -1.12 0.16

Changing bonds at start, saddle and product (Å; atoms numbered as listed): C5–C6 1.51, 1.60, 3.72; C7–N8 1.48, 2.21, 2.48; C2–C7 4.69, 2.14, 1.54


CSC(O)(P)C(C)C → CC(C)C(=O)P.CS (loss of methanethiol)

21
reactant, positions in Å
C -1.89 1.38 1.76
S -1.48 0.72 0.13
C 0.16 -0.04 0.46
O 1.04 0.91 1.03
P -0.03 -1.44 1.69
C 0.71 -0.59 -0.87
C -0.23 -1.57 -1.56
C 1.11 0.53 -1.83
H -2.31 0.62 2.41
H -2.62 2.16 1.60
H -1.00 1.81 2.22
H 1.08 1.66 0.42
H 1.36 -1.55 1.95
H -0.25 -0.62 2.81
H 1.63 -1.12 -0.58
H -1.11 -1.05 -1.95
H -0.58 -2.35 -0.89
H 0.29 -2.03 -2.40
H 0.25 1.14 -2.10
H 1.90 1.17 -1.43
H 1.50 0.09 -2.75

21
transition state, 44.8 kcal/mol above the reactant
C -2.14 1.36 1.53
S -1.40 1.26 -0.12
C 0.49 0.05 0.54
O 0.99 1.18 0.92
P -0.08 -1.14 1.85
C 0.92 -0.56 -0.78
C -0.03 -1.65 -1.28
C 1.20 0.48 -1.85
H -2.74 0.48 1.71
H -2.77 2.25 1.58
H -1.36 1.44 2.28
H 0.04 1.79 0.35
H 0.97 -2.07 1.64
H 0.57 -0.46 2.90
H 1.87 -1.03 -0.51
H -0.99 -1.21 -1.53
H -0.19 -2.43 -0.54
H 0.39 -2.11 -2.18
H 0.27 0.92 -2.22
H 1.84 1.27 -1.48
H 1.69 0.01 -2.70

21
product, 4.6 kcal/mol relative to the reactant
C -2.65 1.52 1.16
S -2.34 1.48 -0.62
C 0.78 -0.10 0.74
O 0.75 1.09 0.97
P 0.11 -1.28 2.03
C 1.27 -0.68 -0.58
C 0.22 -1.62 -1.17
C 1.65 0.42 -1.55
H -3.41 0.77 1.37
H -3.01 2.49 1.47
H -1.74 1.27 1.71
H -1.22 2.22 -0.60
H 1.03 -2.33 1.81
H 0.84 -0.70 3.08
H 2.15 -1.27 -0.32
H -0.70 -1.06 -1.40
H -0.04 -2.43 -0.49
H 0.59 -2.05 -2.09
H 0.78 1.00 -1.83
H 2.39 1.10 -1.12
H 2.07 -0.02 -2.46

Changing bonds at start, saddle and product (Å; atoms numbered as listed): S2–C3 1.83, 2.34, 3.75; O4–H12 0.96, 1.27, 2.76; S2–H12 2.74, 1.61, 1.34